[4+2] cycloaddition, calculated barrier and reaction energy (electronic energies, gas phase; relative to separate molecules; machine-learned potential)

(barrier, reaction energy; kcal/mol)
C#CC(C)=O.C=C1PC1C=S | CC1=C=C[C@]2(CO1)P[C@H]2C=S | 29.8 ± 0.8 | -11.7 ± 0.8
CS/C=C/C=O.O=C1SS1 | CSC1C=COC2(O1)SS2 | 31.6 ± 0.9 | -1.6 ± 0.7
CN(/C=C\[O-])[S+]=O.N=C1OCC1O | CN1SO[C@]2(N[C@@H]1C=O)OC[C@H]2O | 23.3 ± 0.9 | -19.9 ± 0.9
CC(=S)N=S.CCOc1ncon1 | CCOC1=NC2ON1SN2C(C)=S | 10.0 ± 2.2 | -5.2 ± 2.2
C=C=C=C(N)N.C=CC(N)=S | NC(=S)C1CC#CC(N)(N)C1 | 25.5 ± 0.8 | -4.3 ± 0.8
C=c1onc/c1=C\C.S=NOC1CN1 | C[C@H]1c2cnoc2CSN1O[C@@H]1CN1 | -5.3 ± 1.0 | -51.0 ± 1.0
CN/N=C/CF.Fc1ncon1 | CNN1[C@H]2N=C(F)N(O2)[C@@H]1CF | 37.0 ± 0.8 | 16.9 ± 0.8
C=C(C)C(=C)F.CC1=CN(C=O)S1 | CC1=CN(C2CC(F)=C(C)CO2)S1 | 32.3 ± 0.9 | -8.4 ± 0.9
C=C(N)/C=C/F.C=CCOC=S | C=CCO[C@H]1SCC(N)=C[C@@H]1F | 21.7 ± 0.8 | -27.7 ± 0.8
N=C/C=C/ON.NCCC(=S)S | NCC[C@]1(S)NC=C[C@@H](ON)S1 | 15.5 ± 0.9 | -22.9 ± 0.8